Calculated reaction path (gas phase, no zero-point energy; from a machine-learned potential, ±0.4 kcal/mol)

C[C@@H]1C(=O)[C@]1(C)OC=O → C/C=C(\OC=O)C(C)=O

Start (Å)
C 0.03 -2.18 -0.57
C -0.29 -1.14 0.48
C -1.34 -0.14 0.22
O -2.48 0.07 -0.06
C 0.05 0.37 0.28
C 0.60 1.14 1.44
O 0.67 0.65 -0.97
C 0.36 1.83 -1.54
O -0.36 2.66 -1.07
H -0.64 -3.03 -0.46
H -0.10 -1.77 -1.57
H 1.05 -2.52 -0.46
H -0.15 -1.44 1.51
H 0.42 2.21 1.32
H 1.67 0.96 1.52
H 0.13 0.81 2.36
H 0.88 1.91 -2.49

Saddle point (Å), 17.7 kcal/mol above the start
C -0.50 -2.63 -0.15
C -0.31 -1.31 0.48
C -0.76 -0.13 -0.18
O -1.51 -0.05 -1.15
C 0.35 0.74 0.09
C 1.03 1.11 1.36
O 0.83 1.40 -1.01
C -0.03 2.33 -1.55
O -0.86 2.91 -0.93
H -1.38 -3.12 0.28
H -0.70 -2.51 -1.22
H 0.35 -3.29 0.01
H 0.15 -1.24 1.46
H 0.83 2.17 1.54
H 2.11 0.99 1.28
H 0.66 0.55 2.21
H 0.25 2.50 -2.59

Product (Å), -29.6 kcal/mol from the start
C -0.74 -2.24 -0.33
C -0.00 -1.09 0.26
C 0.19 0.09 -0.33
O -0.24 0.30 -1.63
C 0.93 1.24 0.26
C 1.41 1.12 1.69
O 1.15 2.22 -0.40
C -1.21 1.22 -1.78
O -1.84 1.72 -0.89
H -1.57 -2.53 0.31
H -1.12 -2.00 -1.32
H -0.08 -3.11 -0.42
H 0.41 -1.21 1.25
H 1.87 2.06 1.97
H 2.12 0.31 1.79
H 0.57 0.91 2.35
H -1.35 1.42 -2.85

Bond lengths, start to saddle to product (Å; atoms in order): C2–C5 1.56, 2.19, 2.51; O7–C8 1.35, 1.38, 2.91; O4–C8 3.65, 2.83, 1.35